[1,5] shift of a group, calculated (gas phase, no zero-point energy; closed-shell steps only; from a machine-learned potential, ±0.7 kcal/mol)

barrier in kcal/mol
O=C(Br)/N=C1\C=CSCN1 → O=C=NC1=CC(Br)SCN1: 19.6
CC1(N)C=CN=N1 → Cc1ccnn1N: 51.0
CC1CN=C2CCCC2=N1 → CN1CC=NC2=C1CCC2: 69.7
NC1=C(Cl)C(=O)CC1 → C=C(N)/C(Cl)=C1\CO1: 84.3
C=C(CC)/N=C(/N)C(O)P → CC/C(CO)=N/C(N)=C\P: 73.0
C#C/C(C)=C(/O)C(C)F → C/C=C(\O)C(C)=C=CF: 70.6